Computed barriers and reaction energies (gas phase, no zero-point energy; reactants and products apart)

reactant: COC(Cl)[C:3]#[N:4].O=N[CH2:1]C(Cl)=[O:2]
product: COC(Cl)[C:3]([O:2]/C(Cl)=[CH:1]/N=O)=[NH:4]
bonds: broken C1-H5; formed O2-C3, H5-N4
reaction energy: +3.0 ± 0.9 kcal/mol
barrier: 35.6 ± 0.9 kcal/mol

reactant: C1C[C:4]1=N[CH2:3][CH:2]=[S:1]
product: C1C[C:4]12N=[CH:3][CH2:2][S:1]2
bonds: broken C3-H5; formed S1-C4, C2-H5
reaction energy: -34.1 ± 0.5 kcal/mol
barrier: 35.3 ± 0.6 kcal/mol

reactant: S=C[CH2:1]N=C1[CH2:2][CH2:3]1
product: S=C/[CH:1]=N/C(=[CH2:2])[CH3:3]
bonds: broken C1-H4, C2-C3; formed C3-H4
reaction energy: -27.5 ± 0.5 kcal/mol
barrier: 49.5 ± 2.1 kcal/mol

reactant: C(=[S:1])[CH2:2]N=C1CC1
product: C(/[SH:1])=[CH:2]\N=C1CC1
bonds: broken C2-H3; formed S1-H3
reaction energy: -3.7 ± 0.5 kcal/mol
barrier: 55.1 ± 0.5 kcal/mol

reactant: CCC[C:1](F)=[O:2].N/N=N/CC[NH2:3]
product: CCC[C:1](F)([OH:2])[NH:3]CC/N=N/N
bonds: broken N3-H4; formed C1-N3, O2-H4
reaction energy: -4.6 ± 0.8 kcal/mol
barrier: 36.0 ± 0.8 kcal/mol

reactant: CC[CH2:1][C:2](=O)F.N/N=N/CC[NH2:3]
product: CC[CH3:1].N/N=N/CC[NH:3][C:2](=O)F
bonds: broken C1-C2, N3-H4; formed C1-H4, C2-N3
reaction energy: -10.1 ± 0.8 kcal/mol
barrier: 74.8 ± 0.8 kcal/mol